Calculated reactions, lowest barriers found (gas phase, electronic energies)

reactant: [O-][N+]#C[SiH3]
product: [C-]#[N+]O[SiH3]
reaction energy: +40 ± 1 kJ/mol
barrier: 226 ± 2 kJ/mol

reactant: [O-][N+]#C[SiH3]
product: O=NC=[SiH2]
reaction energy: +195 ± 2 kJ/mol
barrier: 316 ± 2 kJ/mol

reactant: CC#CC#[N+][O-]
product: CC1=C=C1N=O
reaction energy: +216 ± 2 kJ/mol
barrier: 223 ± 2 kJ/mol

reactant: CC#CC#[N+][O-]
product: C=C=C=C=NO
reaction energy: +80 ± 2 kJ/mol
barrier: 339 ± 2 kJ/mol